Calculated relative energies of isomers, kJ/mol (gas phase, no zero-point energy; best shapes found; machine-learned potential, ±2 kJ/mol)

isomer,energy
C=C1SNNC1C,0
CC(=S)C(C)N=N,6
C/C=C(\C)SN=N,27
C=CC(=C)SNN,64
CC1[C-]2C[NH+]1NS2,295

isomer,energy
CC(=O)C/C(=N/O)B(O)O,0
O/N=C(/CC1CO1)B(O)O,124
O=N[C@@H](C[C@@H]1CO1)B(O)O,202

isomer,energy
C/C(O)=C(/N)CC(=N)O,0
CC(=O)[C@]1(N)C[C@@]1(N)O,54
C[C@](N)(O)[C@]1(N)CC1=O,133
C[C@@]1(O)N[C@@]2(O)C[C@@]12N,145

isomer,energy
C/C=N/C(C)(C)SSC,0
CS/C(C)=N\C(C)(C)S,25
CS/C(C)=[NH+]\C(C)(C)[S-],123

isomer,energy
CC[C@@H]1[C@@H](CO)P1C,0
CC/C(CCO)=P/C,5
CC/C(=C/CO)PC,15
CC[C@@H](PC)[C@@H]1CO1,65

isomer,energy
N#C/C(CO)=N/O,0
N=C1OC/C1=N\O,59
N#CC(CO)N=O,73
N#CC1(NO)CO1,101

isomer,energy
CC(C)CC1=NOC(C)(O)O1,0
CC(=O)O/C(CC(C)C)=N/O,22
CC(=O)OC(CC(C)C)N=O,84
CC1(C)C[C@@H](N=O)O[C@]1(C)O,100

isomer,energy
C/C(=N/O)C(F)F,0
C=C(NO)C(F)F,54
CC(N=O)C(F)F,64

isomer,energy
C/C(BN)=C/C(=O)Cl,0
C/C(BN)=C\C(=O)Cl,2
CC12[NH2+][BH-]1C2C(=O)Cl,179

isomer,energy
N=C1CC(C2CCC2)=NO1,0
N#CC/C(=N\O)C1CCC1,19
N#CCC(N=O)C1CCC1,96